Calculated reactions (gas phase, no zero-point energy; relative to separate molecules; closed-shell steps only; machine-learned potential)

product, barrier (kJ/mol)

# C=C(C)[C@H]1OCN[C@@]1(C)F
C=C(C)C1OCN=C1C.F	151 ± 3  (loss of hydrogen fluoride)
CC(C)=CC(C)(F)NC=O	234 ± 3
C=N[C@@](C)(F)[C@H](O)C(=C)C	293 ± 3
CC(C)=COC/N=C(\C)F	313 ± 9

* * *

# C=CC(C)O/C=C\CC
C/C=C/CC(C=O)CC	121 ± 2  ([3,3] sigmatropic shift)
C/C=C/C.CCC=C=O	205 ± 2

* * *

# CCCC1(CO)CCO1
C=C(CO)CCC.C=O	244 ± 2  (retro-[2+2] cycloaddition)
CC/C=C(\CO)CCO	252 ± 2
CCCC1(O)CCCO1	377 ± 2
CCCC1(CO)[CH-]C[OH+]1	409 ± 2  (hydrogen shift)

* * *

# FC(=S)OC1=CCN1
C=CC(=N)OC(F)=S	131 ± 2  (ring opening)
O=C1NCC1C(F)=S	180 ± 2  ([1,3] shift of a group)
C=CC#N.O=C(F)S	235 ± 2
FC1=CCN1.O=C=S	251 ± 2
FC(=S)O[C@H]1[C@@H]2CN21	318 ± 2

* * *

# C/C(O)=C(/C)F.NC1=COCC1
C[C@H](F)[C@](C)(O)[C@@H]1OCCC1=N	137 ± 4  (addition)

* * *

# C=C=NC(=C)C#N
C=C1CC(C#N)=N1	165 ± 2  (ring closure (ring of 4))